[R]COC(=O)OC with phosphaethene: computed barriers against R (electronic energies, gas phase; reactants and products apart; closed-shell steps only; lowest routes found; machine-learned potential, ±0.8 kcal/mol)

R = cyclopropyl: C=P.COC(=O)OCC1CC1 → C=POC.O=COCC1CC1

barrier, reaction energy (kcal/mol)
R = tert-butyl, 58, -5
R = methoxymethyl, 58, -5
R = H, 58, -5
R = dimethylphosphino, 58, -4
R = trimethylsilyl, 58, -5
R = methyl, 57, -5
R = dihydroxyboryl, 58, -3
R = cyclopropyl, 57, -5
R = trifluoromethoxy, 56, -3
R = difluoromethyl, 58, -5
R = bromo, 56, -4
R = fluoro, 56, -4